Computed reactant, transition state and product (electronic energies, gas phase; ±1.5 kcal/mol)

COC1=C(O)C(ON)NNC1 → COC1CNNC=C1O.N=O

22
reactant, positions in Å
C 0.8 2.3 -1.8
O 1.1 1.0 -1.7
C 0.7 0.3 -0.6
C -0.5 0.5 0.1
O -1.4 1.5 -0.2
C -0.8 -0.2 1.4
O -2.1 -0.6 1.3
N -2.4 -1.7 0.4
N 0.2 -1.3 1.7
N 0.7 -1.8 0.5
C 1.5 -0.9 -0.2
H 1.5 2.8 -2.6
H -0.2 2.4 -2.2
H 0.9 2.9 -0.9
H -2.2 1.2 0.2
H -0.8 0.5 2.2
H -2.0 -1.4 -0.5
H -1.8 -2.5 0.8
H 0.9 -0.9 2.2
H 1.3 -2.6 0.8
H 1.9 -1.3 -1.2
H 2.4 -0.5 0.3

22
transition state, 55.1 kcal/mol above the reactant
C 0.2 1.9 -2.0
O 0.9 0.7 -1.5
C 0.4 0.1 -0.5
C -0.3 0.7 0.7
O -1.2 1.7 0.5
C -0.2 0.1 1.9
O -2.5 -0.7 0.3
N -1.9 -1.1 -0.8
N 0.5 -1.1 2.2
N 0.7 -1.8 1.0
C 1.4 -1.0 -0.1
H 0.7 2.2 -2.9
H -0.9 1.7 -2.2
H 0.3 2.7 -1.3
H -2.0 1.3 0.4
H -0.7 0.6 2.7
H -0.8 -0.6 -0.9
H -1.5 -2.1 -0.6
H 1.3 -0.9 2.7
H 1.3 -2.6 1.2
H 1.6 -1.6 -0.9
H 2.3 -0.5 0.2

22
product, 25.6 kcal/mol relative to the reactant
C 0.7 2.0 -2.1
O 1.3 1.1 -1.2
C 0.4 0.2 -0.7
C -0.3 0.6 0.5
O -1.1 1.8 0.3
C -0.2 -0.0 1.7
O -3.3 -0.8 1.1
N -2.9 -1.8 0.8
N 0.4 -1.3 1.8
N 0.5 -1.9 0.5
C 1.3 -1.1 -0.4
H 1.5 2.6 -2.6
H 0.1 1.5 -2.9
H -0.1 2.7 -1.6
H -1.6 1.9 1.1
H -0.7 0.4 2.6
H -0.3 -0.1 -1.5
H -1.8 -1.8 0.7
H 1.3 -1.2 2.3
H 0.9 -2.8 0.7
H 1.5 -1.6 -1.3
H 2.2 -0.7 0.1

Changing bonds at start, saddle and product (Å; atoms numbered as listed): C6–O7 1.42, 2.89, 3.22; N8–H17 1.02, 1.21, 3.78; C3–H17 3.13, 1.44, 1.10